Computed reactions, easiest found (gas phase, no zero-point energy; reactants and products apart; machine-learned potential)

Reactant: CC(=O)NCc1ccccc1.[SiH4]
Product: CC=O.[SiH3]NCc1ccccc1
Barrier: 43.6 ± 0.9 kcal/mol
Reaction energy: 1.4 ± 0.8 kcal/mol

Reactant: CC(=O)NCc1ccccc1.[SiH4]
Product: CC(=O)NC[C@H]1C=C[C@H]([SiH3])C=C1
Barrier: 48.7 ± 0.9 kcal/mol
Reaction energy: 5.1 ± 0.9 kcal/mol

Reactant: C1=CCC=C1.CC#CCC(N)=O
Product: CC1=C(CC(N)=O)[C@@H]2C=C[C@H]1C2
Barrier: 23.3 ± 0.8 kcal/mol
Reaction energy: -32.5 ± 0.8 kcal/mol

Reactant: C1=CCC=C1.CC#CCC(N)=O
Product: CC#CCC(=N)OC1CC=CC1
Barrier: 43.6 ± 0.8 kcal/mol
Reaction energy: -0.2 ± 0.8 kcal/mol

Reactant: C1=CCC=C1.CC#CCC(N)=O
Product: CC#CCC(=O)NC1C=CCC1
Barrier: 54.9 ± 0.8 kcal/mol
Reaction energy: -16.1 ± 0.8 kcal/mol

Reactant: C1=CCC=C1.CC#CCC(N)=O
Product: CC#CCC(=O)NC1CC=CC1
Barrier: 67.8 ± 0.8 kcal/mol
Reaction energy: -16.0 ± 0.8 kcal/mol

Reactant: CC(=O)NCCO.Cl
Product: CC(O)(Cl)NCCO
Barrier: 14.9 ± 0.6 kcal/mol
Reaction energy: 5.7 ± 0.6 kcal/mol

Reactant: CC(=O)NCCO.Cl
Product: CC(=O)Cl.NCCO
Barrier: 23.5 ± 0.6 kcal/mol
Reaction energy: 14.0 ± 0.6 kcal/mol

Reactant: CC(O)/C=N/CO
Product: CC(=O)CNCO
Barrier: 51.2 ± 0.5 kcal/mol
Reaction energy: -7.1 ± 0.5 kcal/mol

Reactant: CC(O)/C=N/CO
Product: C=N[C@@H](O)[C@H](C)O
Barrier: 66.6 ± 0.5 kcal/mol
Reaction energy: 0.4 ± 0.5 kcal/mol

Reactant: CC(O)/C=N/CO
Product: C=C/C=N/CO.O
Barrier: 72.6 ± 0.5 kcal/mol
Reaction energy: 14.8 ± 0.5 kcal/mol

Reactant: CC(O)/C=N/CO
Product: C/C(O)=C\NCO
Barrier: 73.7 ± 0.5 kcal/mol
Reaction energy: 3.7 ± 0.5 kcal/mol

Reactant: CC(O)/C=N/CO
Product: CC=C=NCO.O
Barrier: 82.6 ± 0.5 kcal/mol
Reaction energy: 23.7 ± 0.5 kcal/mol

Reactant: CC(O)/C=N/CO
Product: C/C=C\N=C\O.O
Barrier: 91.7 ± 0.5 kcal/mol
Reaction energy: 1.9 ± 0.5 kcal/mol

Reactant: C1NCSNO1.O=C=C1CP1
Product: O/C(=C1\CP1)N1CONSC1
Barrier: 27.7 ± 0.8 kcal/mol
Reaction energy: -11.8 ± 0.8 kcal/mol

Reactant: C=COC.NC(=O)Cc1ccncc1
Product: CO[C@@H]1C[C@H]2C=C(CC(N)=O)[C@@H]1C=N2
Barrier: 32.7 ± 1.0 kcal/mol
Reaction energy: -4.2 ± 1.0 kcal/mol

Reactant: C=COC.NC(=O)Cc1ccncc1
Product: CO[C@@H]1C[C@@H]2C=C(CC(N)=O)[C@H]1C=N2
Barrier: 32.7 ± 1.0 kcal/mol
Reaction energy: -5.3 ± 1.0 kcal/mol

Reactant: C=COC.NC(=O)Cc1ccncc1
Product: COCCOC(=N)Cc1ccncc1
Barrier: 53.7 ± 1.0 kcal/mol
Reaction energy: 2.3 ± 1.0 kcal/mol

Reactant: C#[N+][O-].CC(=O)NB(O)O
Product: C/C(O)=[NH+]/[B-]1(O)OC=NO1
Barrier: 23.7 ± 0.7 kcal/mol
Reaction energy: -28.9 ± 0.7 kcal/mol

Reactant: NC(=O)Cc1ccc(C(F)(F)F)cc1.[N-]=[N+]=N
Product: NC(=O)CC1=CC=C(C(F)(F)F)[C@@H]2NN=N[C@H]12
Barrier: 34.1 ± 1.2 kcal/mol
Reaction energy: 5.1 ± 1.2 kcal/mol